Isomers, calculated energies in kJ/mol (electronic energies, gas phase; best shapes found; ±4 kJ/mol)

CC/C=C1/CCC(c2ccco2)C1=O < C/C=C/[C@H]1CC[C@@H](c2ccco2)C1=O < O=C1[C@@H](C2CC2)CC[C@H]1c1ccco1
0, 6, 39

O=C1[C@H](CO)CC[C@H]1C(F)(F)F < OCC1CCC(C(F)(F)F)=C1O < OCC1=C(O)C(C(F)(F)F)CC1 < O[C@]12OC[C@@H]1CC[C@H]2C(F)(F)F
0, 36, 40, 186

CC(C)CNCS[SiH](C)S < C[SiH](S)C(C)(C)CNCS < C[SiH](S)C(C)(C)C[NH2+]C[S-]
0, 71, 126

O=C1[C@H](OC(F)(F)F)CC[C@H]1O < OC1=C(OC(F)(F)F)CCC1O < CCC(OC(F)(F)F)C(=O)C=O < O[C@@]12O[C@@H]1CC[C@H]2OC(F)(F)F < O=CCCC([C]O)OC(F)(F)F
0, 28, 41, 60, 250